Calculated start, saddle point and product (gas phase, no zero-point energy; ±2 kJ/mol)

C=N/C(C)=C(\C)Cl → CC1=NCC1(C)Cl (ring closure (ring of 4))

Start (Å)
C 0.900 -0.873 -1.656
N 0.496 -1.255 -0.514
C 0.313 -0.266 0.485
C 1.259 -0.421 1.631
C -0.677 0.633 0.389
C -1.699 0.753 -0.695
Cl -0.927 1.784 1.676
H 1.110 0.173 -1.889
H 1.045 -1.614 -2.434
H 1.253 -1.459 1.962
H 0.997 0.227 2.460
H 2.274 -0.188 1.306
H -2.698 0.713 -0.262
H -1.604 1.708 -1.211
H -1.598 -0.051 -1.419

Saddle point (Å), 145 kJ/mol above the start
C -0.914 -0.288 1.594
N 0.256 0.406 1.524
C 0.729 0.033 0.348
C 2.173 -0.013 -0.005
C -0.382 -0.332 -0.479
C -1.400 0.677 -0.955
Cl -0.058 -1.529 -1.733
H -0.886 -1.366 1.545
H -1.767 0.153 2.104
H 2.345 0.282 -1.038
H 2.718 0.643 0.670
H 2.557 -1.026 0.120
H -1.499 1.481 -0.230
H -2.370 0.208 -1.105
H -1.079 1.093 -1.912

Product (Å), -9 kJ/mol from the start
C -0.961 -0.556 1.322
N 0.350 0.029 1.742
C 0.771 0.043 0.524
C 2.089 0.449 -0.009
C -0.485 -0.452 -0.147
C -1.217 0.519 -1.042
Cl -0.278 -2.021 -0.984
H -1.090 -1.572 1.686
H -1.817 0.061 1.588
H 1.979 1.269 -0.718
H 2.739 0.758 0.805
H 2.544 -0.387 -0.541
H -1.327 1.473 -0.525
H -2.206 0.134 -1.287
H -0.669 0.680 -1.968

Changing bonds at start, saddle and product (Å; atoms numbered as listed): C1–C5 2.99, 2.14, 1.55


O=CC1=CSCO1 → C=[S+]/C=C(\[O-])C=O (ring opening)

Start (Å)
O 1.285 1.760 1.830
C 0.685 1.656 0.784
C 0.285 0.365 0.211
C 0.585 -0.858 0.673
S 0.013 -2.110 -0.394
C -1.025 -0.834 -1.193
O -0.389 0.416 -0.986
H 0.399 2.533 0.186
H 1.161 -1.057 1.559
H -2.005 -0.827 -0.712
H -1.111 -1.015 -2.259

Saddle point (Å), 145 kJ/mol above the start
O 1.336 1.677 1.918
C 0.943 1.671 0.777
C 0.167 0.533 0.168
C 0.392 -0.742 0.679
S 0.089 -1.954 -0.486
C -1.212 -1.238 -1.228
O -0.546 0.807 -0.839
H 1.092 2.518 0.091
H 1.023 -0.940 1.528
H -2.009 -0.814 -0.646
H -1.392 -1.488 -2.263

Product (Å), 94 kJ/mol from the start
O 1.587 1.454 2.035
C 0.787 1.739 1.181
C 0.129 0.721 0.258
C 0.503 -0.635 0.457
S -0.062 -1.924 -0.414
C -1.130 -1.510 -1.569
O -0.666 1.149 -0.582
H 0.456 2.772 0.986
H 1.212 -0.901 1.225
H -1.434 -0.490 -1.736
H -1.500 -2.344 -2.143

Changing bonds at start, saddle and product (Å; atoms numbered as listed): C6–O7 1.42, 2.19, 2.87


C=CC(P)(S)NC(N)=O → C=CC(P)(S)/N=C(\N)O ([1,3] hydrogen shift)

Start (Å)
C 1.111 -1.704 -1.709
C -0.089 -1.202 -1.417
C -0.393 -0.165 -0.371
P -1.852 -0.824 0.638
S -0.936 1.341 -1.269
N 0.774 0.056 0.456
C 0.863 0.822 1.615
N -0.029 1.850 1.737
O 1.700 0.562 2.456
H 2.017 -1.396 -1.208
H 1.207 -2.436 -2.496
H -0.956 -1.523 -1.981
H -2.765 -0.855 -0.442
H -2.320 0.418 1.116
H 0.211 1.520 -1.941
H 1.339 -0.772 0.575
H 0.201 2.488 2.478
H -0.423 2.243 0.896

Saddle point (Å), 169 kJ/mol above the start
C 1.102 -1.792 -1.645
C -0.098 -1.237 -1.492
C -0.459 -0.240 -0.429
P -1.908 -0.953 0.548
S -1.031 1.294 -1.275
N 0.641 -0.018 0.462
C 0.779 0.886 1.423
N 0.066 1.993 1.668
O 1.767 0.501 2.154
H 1.923 -1.553 -0.987
H 1.277 -2.498 -2.443
H -0.909 -1.482 -2.168
H -2.883 -0.819 -0.469
H -2.275 0.261 1.174
H 0.118 1.530 -1.926
H 1.617 -0.431 1.257
H 0.434 2.622 2.356
H -0.506 2.353 0.923

Product (Å), 41 kJ/mol from the start
C 0.923 -1.868 -1.726
C -0.201 -1.173 -1.571
C -0.455 -0.192 -0.456
P -1.927 -0.871 0.511
S -0.972 1.393 -1.265
N 0.692 -0.111 0.400
C 0.809 0.745 1.338
N -0.017 1.759 1.711
O 1.885 0.670 2.148
H 1.740 -1.760 -1.030
H 1.031 -2.553 -2.555
H -1.021 -1.283 -2.270
H -2.863 -0.746 -0.543
H -2.328 0.344 1.113
H 0.205 1.624 -1.866
H 2.360 -0.119 1.869
H 0.387 2.422 2.350
H -0.591 2.138 0.974

Bond lengths, start to saddle to product (Å; atoms in order): N6–H16 1.01, 1.32, 2.22; O9–H16 2.33, 1.30, 0.96